Calculated reaction path (electronic energies, gas phase; ±0.4 kcal/mol)

COCC=C=C(C)C(C)C → C=C/C=C(/C)C(C)C.C=O (loss of formaldehyde)

Reactant (Å):
C 3.5 -1.4 0.3
O 2.9 -2.6 -0.1
C 1.6 -2.4 -0.6
C 0.6 -1.9 0.4
C 0.0 -0.7 0.4
C -0.5 0.4 0.3
C 0.1 1.7 0.9
C -1.9 0.6 -0.4
C -1.7 1.6 -1.6
C -2.9 1.1 0.5
H 4.5 -1.7 0.6
H 3.7 -0.8 -0.6
H 3.0 -0.9 1.0
H 1.6 -1.7 -1.4
H 1.2 -3.3 -1.0
H 0.4 -2.6 1.2
H 1.1 1.4 1.4
H 0.3 2.4 0.2
H -0.5 2.1 1.7
H -2.1 -0.4 -0.8
H -2.7 1.6 -2.1
H -1.0 1.2 -2.3
H -1.5 2.6 -1.3
H -2.7 2.1 0.9
H -3.9 1.2 0.0
H -3.1 0.4 1.4

Transition state (Å), 45.0 kcal/mol above it:
C 2.9 -1.3 0.3
O 2.7 -2.5 -0.1
C 1.1 -2.7 -1.0
C 0.2 -2.1 -0.1
C 0.4 -0.8 0.2
C -0.2 0.4 0.3
C 0.6 1.6 0.8
C -1.6 0.6 -0.3
C -1.6 1.6 -1.4
C -2.5 1.1 0.9
H 3.3 -1.2 1.3
H 3.4 -0.6 -0.4
H 1.7 -0.7 0.5
H 1.5 -2.1 -1.8
H 1.2 -3.7 -1.1
H -0.3 -2.7 0.6
H 1.6 1.4 1.1
H 0.6 2.5 0.1
H 0.1 2.0 1.7
H -1.9 -0.3 -0.6
H -2.6 1.7 -1.8
H -0.9 1.3 -2.2
H -1.3 2.6 -1.1
H -2.2 2.1 1.2
H -3.5 1.2 0.5
H -2.5 0.4 1.7

Product (Å), at -5.8 kcal/mol:
C 4.3 -0.9 1.0
O 3.9 -1.9 0.5
C 0.8 -2.9 -1.2
C -0.0 -1.9 -0.9
C 0.5 -0.7 -0.3
C -0.3 0.4 0.1
C 0.4 1.6 0.7
C -1.8 0.5 -0.2
C -2.1 1.4 -1.4
C -2.5 1.1 1.1
H 4.9 -0.8 1.8
H 4.0 0.1 0.5
H 1.5 -0.7 -0.1
H 1.8 -2.9 -1.0
H 0.4 -3.8 -1.7
H -1.1 -2.0 -1.2
H 1.5 1.4 0.7
H 0.2 2.5 0.2
H 0.1 1.7 1.8
H -2.2 -0.5 -0.3
H -3.1 1.4 -1.6
H -1.6 0.9 -2.3
H -1.7 2.4 -1.3
H -2.2 2.1 1.3
H -3.6 1.0 0.9
H -2.3 0.5 2.0

Changing bonds at start, saddle and product (Å; atoms numbered as listed): C1–H13 1.09, 1.37, 2.95; O2–C3 1.42, 1.80, 3.68; C5–H13 3.04, 1.32, 1.09